Calculated relative energies of isomers, kcal/mol (gas phase, electronic energies; best shapes found; from a machine-learned potential, ±0.6 kcal/mol)

| isomer | energy |
|---|---|
| CC(=O)/C=C(\N)CP | 0.0 |
| C/C(O)=C/C(=N)CP | 4.9 |
| CC(=O)CC1(N)CP1 | 12.5 |
| C/C(O)=C/C1(N)CP1 | 18.8 |
| CC(O)=C=C(N)CP | 36.2 |